Computed reactant, transition state and product (gas phase, no zero-point energy; ±0.6 kcal/mol)

CCCC(O)=C(F)F → C=C.C=C(O)C(F)F (loss of ethylene)

Reactant (Å):
C 0.3 1.7 0.7
C 1.2 0.8 -0.1
C 0.5 -0.2 -1.0
C -0.4 -1.2 -0.2
O 0.4 -2.1 0.6
C -1.7 -1.2 -0.2
F -2.5 -0.4 -0.8
F -2.4 -2.0 0.6
H -0.3 2.3 0.0
H -0.4 1.1 1.4
H 0.9 2.4 1.3
H 1.9 0.2 0.6
H 1.9 1.3 -0.7
H 1.2 -0.8 -1.6
H -0.2 0.3 -1.6
H -0.2 -2.6 1.1

Transition state (Å), 56.3 kcal/mol above it:
C 0.2 1.6 0.7
C 1.2 0.8 -0.1
C 0.6 -0.3 -1.1
C -0.3 -1.2 -0.4
O 0.4 -2.1 0.4
C -1.4 -0.6 0.2
F -2.3 -0.1 -0.7
F -2.1 -1.3 1.1
H -0.3 2.5 0.3
H -1.0 0.4 0.7
H 0.3 1.5 1.8
H 1.9 0.3 0.5
H 1.7 1.5 -0.8
H 1.4 -0.8 -1.6
H -0.0 0.2 -1.9
H -0.3 -2.6 1.0

Product (Å), at +17.8 kcal/mol:
C 0.8 2.3 1.3
C 1.4 1.4 0.5
C 0.1 -1.2 -1.9
C -0.3 -1.3 -0.6
O 0.5 -2.0 0.3
C -1.5 -0.7 0.0
F -2.4 -0.3 -0.9
F -2.1 -1.5 0.9
H 0.4 3.2 0.9
H -1.2 0.2 0.6
H 0.6 2.1 2.3
H 1.8 0.5 0.9
H 1.6 1.6 -0.5
H 0.9 -1.7 -2.2
H -0.5 -0.6 -2.5
H -0.1 -2.3 1.0

Changing bonds at start, saddle and product (Å; atoms numbered as listed): C1–H10 1.09, 1.74, 2.97; C2–C3 1.53, 1.67, 3.81; C6–H10 3.08, 1.18, 1.09


CSC1(F)NCC=C1C → CSC1=NCC=C1C.F (loss of hydrogen fluoride)

Reactant (Å):
C 2.3 -1.7 0.6
S 1.2 -1.4 -0.7
C 0.0 -0.3 0.2
F -0.7 -1.2 1.0
N 0.6 0.7 0.9
C -0.2 1.9 0.8
C -1.1 1.6 -0.3
C -1.0 0.3 -0.7
C -1.6 -0.4 -1.8
H 2.8 -0.8 1.0
H 1.8 -2.3 1.4
H 3.1 -2.3 0.2
H 0.8 0.4 1.9
H 0.4 2.8 0.7
H -0.8 2.1 1.7
H -1.8 2.3 -0.8
H -2.1 -1.3 -1.4
H -2.4 0.2 -2.3
H -0.9 -0.7 -2.6

Transition state (Å), 25.1 kcal/mol above it:
C 2.1 -1.8 0.8
S 1.1 -1.5 -0.6
C 0.3 -0.1 -0.2
F -0.5 -1.0 1.8
N 0.7 0.8 0.7
C -0.3 1.8 0.9
C -1.2 1.6 -0.3
C -0.8 0.4 -0.9
C -1.4 -0.3 -2.1
H 2.9 -1.1 0.9
H 1.4 -1.8 1.6
H 2.5 -2.8 0.7
H 1.1 0.4 1.5
H 0.1 2.8 0.9
H -0.9 1.6 1.8
H -2.0 2.2 -0.6
H -1.8 -1.3 -1.8
H -2.3 0.3 -2.5
H -0.7 -0.4 -2.9

Product (Å), at -15.2 kcal/mol:
C 2.0 -1.9 0.7
S 0.9 -1.7 -0.7
C 0.1 -0.2 -0.2
F 1.7 0.2 3.1
N 0.2 0.4 0.9
C -0.6 1.6 0.9
C -1.4 1.5 -0.4
C -1.0 0.4 -1.1
C -1.4 -0.1 -2.4
H 2.6 -1.1 0.9
H 1.4 -2.1 1.6
H 2.5 -2.8 0.5
H 1.2 0.3 2.3
H -0.1 2.5 1.0
H -1.3 1.6 1.7
H -2.1 2.2 -0.8
H -1.8 -1.2 -2.3
H -2.1 0.5 -2.9
H -0.5 -0.2 -3.1

Bond lengths, start to saddle to product (Å; atoms in order): C3–F4 1.42, 2.31, 3.67; N5–H13 1.01, 1.01, 1.65; F4–H13 2.38, 2.18, 0.96


CCC(=N)CNC(=O)F → CCC(=N)CN=C=O.F (loss of hydrogen fluoride)

Reactant (Å):
C 0.5 -1.1 -2.2
C 0.7 0.3 -1.6
C 0.7 0.3 -0.1
N 1.7 0.3 0.6
C -0.7 0.4 0.5
N -0.6 0.3 1.9
C -1.7 0.1 2.7
O -2.8 0.0 2.3
F -1.4 0.0 4.0
H 0.6 -1.1 -3.3
H -0.5 -1.5 -1.9
H 1.2 -1.8 -1.8
H -0.0 1.0 -2.0
H 1.7 0.7 -2.0
H 2.5 0.3 0.1
H -1.2 1.3 0.2
H -1.3 -0.5 0.1
H 0.3 0.3 2.3

Transition state (Å), 51.7 kcal/mol above it:
C 0.5 -1.1 -2.2
C 0.8 0.3 -1.7
C 0.6 0.3 -0.2
N 1.6 0.3 0.7
C -0.8 0.4 0.4
N -0.8 0.3 1.8
C -1.8 0.1 2.5
O -2.9 -0.1 2.8
F -0.5 0.1 3.9
H 0.6 -1.1 -3.3
H -0.5 -1.5 -2.0
H 1.3 -1.8 -1.8
H 0.0 1.0 -2.1
H 1.8 0.7 -1.9
H 2.5 0.3 0.2
H -1.2 1.3 0.0
H -1.4 -0.4 -0.1
H -0.1 0.3 2.7

Product (Å), at +11.1 kcal/mol:
C 0.6 -1.1 -2.1
C 0.7 0.3 -1.5
C 0.4 0.3 -0.1
N 1.2 0.2 0.9
C -1.1 0.4 0.2
N -1.4 0.2 1.6
C -2.4 0.1 2.3
O -3.3 -0.0 3.0
F 1.1 0.2 3.5
H 0.9 -1.1 -3.2
H -0.4 -1.5 -2.0
H 1.3 -1.8 -1.6
H 0.1 1.0 -2.1
H 1.7 0.7 -1.7
H 2.2 0.2 0.5
H -1.5 1.4 -0.1
H -1.6 -0.3 -0.4
H 1.0 0.2 2.6

Changing bonds at start, saddle and product (Å; atoms numbered as listed): N6–H18 1.01, 1.17, 2.61; C7–F9 1.35, 1.96, 3.69; F9–H18 2.37, 1.29, 0.94